Easiest reactions found, calculated (gas phase, no zero-point energy; from a machine-learned potential, ±2 kJ/mol)

Reactant: C[C@@H]1CCCS[C@H]1O
Product: CC(C=O)CCCS
Reaction energy: 51 kJ/mol
Barrier: 218 kJ/mol

Reactant: C[C@@H]1CCCS[C@H]1O
Product: CC(C=S)CCCO
Reaction energy: 93 kJ/mol
Barrier: 308 kJ/mol

Reactant: C[C@@H]1CCCS[C@H]1O
Product: CCCCCSC=O
Reaction energy: 30 kJ/mol
Barrier: 393 kJ/mol

Reactant: C[C@@H]1CCCS[C@H]1O
Product: C[C@@H](O)[C@H]1CCCS1
Reaction energy: 3 kJ/mol
Barrier: 440 kJ/mol